Calculated reactions, lowest barriers found (gas phase, no zero-point energy; reactants and products apart; closed-shell steps only)

Start: CC1CC2=C1S2.SCC1C[SiH2]1
1. C/C=C1/C[C@@]2([SiH2]C[C@@H]2CS)S1; barrier 37 ± 3 kJ/mol, ΔE -459 ± 3 kJ/mol
2. C[C@@H]1CC2=C1[SiH2]C[C@H](CS)S2; barrier 62 ± 9 kJ/mol, ΔE -518 ± 3 kJ/mol

Start: C=C(Br)/C(Cl)=N\C
1. C=N/C(Cl)=C(\C)Br; barrier 157 ± 2 kJ/mol, ΔE -18 ± 2 kJ/mol

Start: CC1(C)COC1=O
1. C=C(C)C.O=C=O; barrier 179 ± 1 kJ/mol, ΔE -56 ± 1 kJ/mol
2. C=O.CC(C)=C=O; barrier 262 ± 1 kJ/mol, ΔE +164 ± 1 kJ/mol
3. CC1(C)CO1.[C-]#[O+]; barrier 357 ± 1 kJ/mol, ΔE +110 ± 1 kJ/mol
4. C=C(C)CO[C]O; barrier 394 ± 1 kJ/mol, ΔE +205 ± 1 kJ/mol

Start: CN[C@@H]1[C@@H](N)NC1(C)C
1. CNC(C=N)C(C)(C)N; barrier 233 ± 3 kJ/mol, ΔE -23 ± 3 kJ/mol
2. C/N=C/C(N)NC(C)C; barrier 377 ± 3 kJ/mol, ΔE -15 ± 3 kJ/mol

Start: C[Si](C)(C)C[OH+][B-](F)(F)F
1. C[Si](C)(C)COB(F)F.F; barrier 125 ± 3 kJ/mol, ΔE +67 ± 3 kJ/mol
2. CC[Si](C)(C)F.OB(F)F; barrier 177 ± 3 kJ/mol, ΔE -102 ± 3 kJ/mol
3. C[Si](C)(C)CF.OB(F)F; barrier 234 ± 3 kJ/mol, ΔE +111 ± 3 kJ/mol
4. C[O+]([B-](F)(F)F)[Si](C)(C)C; barrier 361 ± 3 kJ/mol, ΔE -118 ± 3 kJ/mol
5. C[Si](C)(C)C(O)B(F)F.F; barrier 364 ± 3 kJ/mol, ΔE +185 ± 3 kJ/mol

Start: CCC([SiH3])=S.O=C=S
1. C/C=C(/[SiH3])SC(=O)S; barrier 150 ± 2 kJ/mol, ΔE +11 ± 2 kJ/mol
2. CCC(=[SiH2])SSC=O; barrier 180 ± 2 kJ/mol, ΔE +98 ± 2 kJ/mol
3. CCC(=S)[SiH2]OC=S; barrier 186 ± 2 kJ/mol, ΔE -62 ± 2 kJ/mol
4. C/C=C(/[SiH3])SSC=O; barrier 195 ± 2 kJ/mol, ΔE +24 ± 2 kJ/mol
5. CCC(=[SiH2])SC(=O)S; barrier 197 ± 2 kJ/mol, ΔE +88 ± 2 kJ/mol

Start: C#CC(=O)P(CS)OCC
1. C=C=C=O.CCO/P=C\S; barrier 168 ± 3 kJ/mol, ΔE +95 ± 3 kJ/mol
2. CCOP1CSCC1=C=O; barrier 226 ± 9 kJ/mol, ΔE -166 ± 3 kJ/mol
3. C#CC(=O)P(O)CS.C=C; barrier 258 ± 3 kJ/mol, ΔE +70 ± 3 kJ/mol
4. C=C1SCP(OCC)C1=O; barrier 262 ± 9 kJ/mol, ΔE -155 ± 3 kJ/mol
5. C#CC(=O)POCC.C=S; barrier 387 ± 3 kJ/mol, ΔE +144 ± 3 kJ/mol

Start: CCC(=O)OC=C=O
1. C/C=C1/OCC(=O)O1; barrier 279 ± 1 kJ/mol, ΔE -44 ± 1 kJ/mol
2. C/C=C1\OCC(=O)O1; barrier 282 ± 1 kJ/mol, ΔE -45 ± 1 kJ/mol
3. CC=C=O.O=C=CO; barrier 327 ± 1 kJ/mol, ΔE +189 ± 1 kJ/mol
4. C/C=C(\O)OC=C=O; barrier 343 ± 1 kJ/mol, ΔE +130 ± 1 kJ/mol